Ring closure (ring of 5), calculated (electronic energies, gas phase; closed-shell steps only; machine-learned potential, ±0.6 kcal/mol)

(barrier; kcal/mol)
C/C=C(\O)NC#CO | CC1C(O)=[C-][NH+]=C1O | 30.3
CCC=C=C=[S+][BH2-]C=O | CCC=C=C1[O+]=C[BH2-]S1 | 3.2
C=C(N=C=O)/C(S)=C/[SiH3] | C=C1N=C([O-])C([SiH3])C1=[SH+] | 33.8
NN[SiH]1CN=C=CO1 | [C-]1=NC[Si@@H]2N[NH2+][C@H]1O2 | 44.1
C=C=NC1=C=CCC(C)O1 | CC1CC=C2C[C]N=C2O1 | 21.4